Computed activation energies (electronic energies, gas phase; relative to separate molecules; closed-shell steps only; from a machine-learned potential)

{"reactant": "C=NC(=C)N(CC)OC", "reactions_kj_mol": [{"product": "C=N/C(C)=N/CC.C=O", "barrier": 133, "error": 3, "type": "loss of formaldehyde"}, {"product": "CCN(OC)C1=NCC1", "barrier": 143, "error": 3, "type": "ring closure (ring of 4)"}, {"product": "CCN1C/C1=N/COC", "barrier": 214, "error": 9}, {"product": "C=C.C=NC1=NC1.CO", "barrier": 308, "error": 3}]}

{"reactant": "CC1CC=NC1.NCC(O)[SiH3]", "reactions_kj_mol": [{"product": "C[C@H]1CCN([SiH2][C@@H](O)CN)C1", "barrier": 181, "error": 3, "type": "addition"}, {"product": "C[C@H]1CN[C@H](NC[C@@H](O)[SiH3])C1", "barrier": 202, "error": 3, "type": "addition"}, {"product": "CC(C)C/C=N/[SiH2]C(O)CN", "barrier": 329, "error": 3}, {"product": "CC(C)C/N=C\\OC([SiH3])CN", "barrier": 356, "error": 3}]}

{"reactant": "C=CN/C(Cl)=C(/Cl)C=C", "reactions_kj_mol": [{"product": "C=C/N=C(Cl)/C(Cl)=C\\C", "barrier": 122, "error": 3, "type": "[1,5] hydrogen shift"}, {"product": "C=CNC1(Cl)CC=C1Cl", "barrier": 176, "error": 3, "type": "ring closure (ring of 4)"}, {"product": "ClC1=CCC[C@H]2N[C@@]12Cl", "barrier": 205, "error": 9}, {"product": "C=C/C(Cl)=C(Cl)\\N=C\\C", "barrier": 259, "error": 3, "type": "[1,3] hydrogen shift"}, {"product": "C=C/N=C(\\Cl)C(Cl)C=C", "barrier": 263, "error": 3, "type": "[1,3] hydrogen shift"}, {"product": "C#C.C=CC(Cl)C(=N)Cl", "barrier": 308, "error": 3, "type": "loss of acetylene"}]}

{"reactant": "C/C=N\\C(=O)O.O=C1N=NP1", "reactions_kj_mol": [{"product": "C[C@H]1N=C(O)O[C@]2(N=NP2)O1", "barrier": 87, "error": 3, "type": "[4+2] cycloaddition"}]}

{"reactant": "BC1N/C1=N\\O.OC1CNO1", "reactions_kj_mol": [{"product": "O=CC[NH+](O)[BH2-]C1N/C1=N\\O", "barrier": 165, "error": 3}]}

{"reactant": "C[C@](N)(NO)[C@]1(N)CS1", "reactions_kj_mol": [{"product": "CC(N)(NO)C(=N)CS", "barrier": 224, "error": 3}]}